Easiest reactions found, calculated (gas phase, electronic energies; products apart)

From C[C@H](N)[C@H]1NC(=C=O)O1
- CC(N)/C=[NH+]\C([O-])=C=O: barrier 1.33 ± 0.03 eV   energy change -0.13 ± 0.09 eV  (ring opening)
- C[C@H](N)[C@H]([O-])[NH+]=C=C=O: barrier 2.25 ± 0.09 eV   energy change 1.08 ± 0.09 eV  (ring opening)

---

From CO/C(C)=C(/C)C(=S)SCl
- COC1(C)SC(SCl)=C1C: barrier 1.21 ± 0.03 eV   energy change 0.14 ± 0.03 eV  (ring closure (ring of 4))
- COC(C)(SCl)C(C)=C=S: barrier 1.62 ± 0.03 eV   energy change 0.45 ± 0.03 eV  ([1,3] shift of a group)
- CS/C(SCl)=C(/C)C(C)=O: barrier 2.24 ± 0.03 eV   energy change -0.54 ± 0.03 eV  ([1,5] shift of a group)
- C=C(OC)/C(C)=C(/S)SCl: barrier 2.73 ± 0.03 eV   energy change 0.29 ± 0.03 eV  ([1,5] hydrogen shift)
- CC(=O)C(C)=C=S.CSCl: barrier 3.55 ± 0.03 eV   energy change 0.18 ± 0.03 eV